[3,3] sigmatropic shift: 10 computed examples (gas phase, no zero-point energy)

(barrier, reaction energy; eV)
CC1(OC#N)C(Br)=CCN1S | CC1=C(Br)C(N=C=O)CN1S | 0.28 ± 0.03 | -0.91 ± 0.04
C#CN(SC=C=O)C1=CC1 | O=C(C=S)C=C=NC1=CC1 | 0.88 ± 0.03 | -1.20 ± 0.03
C=NCSC1=CC=C=NS1 | C=NCC1C=C=NSC1=S | 0.96 ± 0.03 | -0.24 ± 0.03
C/C(=C/O)OC(O)/N=C(/C)N | CC(=O)[C@H](O)[C@](C)(N)/N=C/O | 1.19 ± 0.03 | -0.42 ± 0.03
C/C=C(\C)OC1CC1=C=N | CC(=O)C(C)C(=N)C1=CC1 | 1.28 ± 0.03 | -0.73 ± 0.03
C#CCOC(=C)C | C=C=CCC(C)=O | 1.32 ± 0.01 | -0.98 ± 0.01
O=c1ccn(O)o1 | O=C1OC1/C=N/O | 1.53 ± 0.09 | -0.01 ± 0.02
CC(=O)[C@H](O)[C@H](O)C=C=O | C/C(=C\O)OC(=O)/C=C/O | 1.93 ± 0.02 | -0.10 ± 0.02
CC=C=C=COC(C)(F)C#N | CC=C=C(C=O)N=C=C(C)F | 2.08 ± 0.03 | +0.51 ± 0.03
N=C(Cl)OC1C=N1 | O=C(Cl)NN1C=C1 | 2.28 ± 0.02 | +1.31 ± 0.02